Computed reactions and their energies (electronic energies, gas phase; products apart, ions in contact; closed-shell steps only; machine-learned potential)

{
  "reactant": "CCC(CC)(COC)NS",
  "reactions_kcal_mol": [
    {
      "product": "CCC(N)(/C=[O+]/C)CC.[SH-]",
      "reaction_energy": 48.7,
      "error": 2.2
    },
    {
      "product": "CCC(CC)(CNS)OC",
      "reaction_energy": -0.1,
      "error": 0.7
    },
    {
      "product": "CC.CC/C(COC)=N\\S",
      "reaction_energy": 11.0,
      "error": 0.7,
      "type": "loss of ethane"
    },
    {
      "product": "CCC(CC)=NS.COC",
      "reaction_energy": 12.3,
      "error": 0.7
    }
  ]
}

* * *

{
  "reactant": "C/C=C1\\[C@@H](C)C=C=N[C@@]1(C)Cl",
  "reactions_kcal_mol": [
    {
      "product": "[C-]#[N+]C(C)(Cl)/C(=C/C)C(=C)C",
      "reaction_energy": -14.1,
      "error": 0.8
    }
  ]
}